Substitution at carbon: 4 computed examples (gas phase, electronic energies; relative to separate molecules; products apart, ions in contact; closed-shell steps only; ±4 kJ/mol)

(barrier, reaction energy; kJ/mol)
C=[N+]=[N-].COP(=O)(OC)OCS(C)=O | N#N.[CH2-][O+](C)P(=O)(OC)OCS(C)=O | 140 | 133
CN=[N+]=[N-].COP(=O)(OC)OC | CO[P+](OC)(OC)OC.[N-]=[N+]=[N-] | 327 | 174
COP(=O)(OC)OCO.N | COP(=O)([O-])OCO.C[NH3+] | 256 | -56
C=[N+]=[N-].COP(=O)(OC)OCC(N)=O | N#N.[CH2-][O+](C)P(=O)(OC)OCC(N)=O | 135 | 140